Lowest calculated barriers found (electronic energies, gas phase; relative to separate molecules; products apart, ions in contact; closed-shell steps only; machine-learned potential)

CC(Cl)CSNS
* CC(Cl)C[SH+]N[S-], reaction energy +35.7 ± 0.5 kcal/mol, barrier 41.9 ± 0.5 kcal/mol  ([1,3] hydrogen shift)
* CC(CCl)SNS, reaction energy -1.7 ± 0.5 kcal/mol, barrier 47.6 ± 0.5 kcal/mol
* C=CCSNS.Cl, reaction energy +20.1 ± 0.5 kcal/mol, barrier 52.5 ± 0.5 kcal/mol  (loss of hydrogen chloride)
* C/C=C\SNS.Cl, reaction energy +17.8 ± 0.5 kcal/mol, barrier 55.6 ± 0.5 kcal/mol  (loss of hydrogen chloride)
CC#CC1=NN(C)CO1
* CC#CC1[N-][N+](C)=CO1, reaction energy +28.4 ± 0.6 kcal/mol, barrier 62.8 ± 0.7 kcal/mol  (hydrogen shift)
* C=NCOC(=N)C#CC, reaction energy -7.9 ± 0.6 kcal/mol, barrier 73.0 ± 0.6 kcal/mol
* C=C=C=C=NN(C)CO, reaction energy +34.5 ± 0.7 kcal/mol, barrier 79.4 ± 0.6 kcal/mol
NC(/C=C/F)CO
* [NH3+]C(/[C-]=C/F)CO, reaction energy +59.7 ± 0.5 kcal/mol, barrier 66.2 ± 0.5 kcal/mol  ([1,3] hydrogen shift)
* N[C@@H]1CO[C@H](F)C1, reaction energy -18.2 ± 0.5 kcal/mol, barrier 72.1 ± 0.5 kcal/mol
* N[C@@H]1CO[C@H]1CF, reaction energy +9.6 ± 0.5 kcal/mol, barrier 77.1 ± 0.5 kcal/mol
* C#CC(N)CO.F, reaction energy +24.1 ± 0.5 kcal/mol, barrier 78.1 ± 0.5 kcal/mol  (loss of hydrogen fluoride)
* OC[C@@H]1N[C@@H]1CF, reaction energy +10.9 ± 0.5 kcal/mol, barrier 83.0 ± 0.5 kcal/mol
* NC(C=O)/C=C/F.[H][H], reaction energy +27.4 ± 0.5 kcal/mol, barrier 91.8 ± 0.5 kcal/mol  (loss of hydrogen)
* C=O.NC/C=C/F, reaction energy +22.9 ± 0.5 kcal/mol, barrier 99.2 ± 0.5 kcal/mol  (loss of formaldehyde)
* C=CF.N=CCO, reaction energy +19.4 ± 0.5 kcal/mol, barrier 99.9 ± 0.5 kcal/mol
CC1=C(C)C(C)(F)CS1
* C=C1CSC(C)=C1C.F, reaction energy +13.0 ± 0.6 kcal/mol, barrier 46.8 ± 0.7 kcal/mol  (loss of hydrogen fluoride)
* C/C=C(\C)C(C)(F)C=S, reaction energy +24.9 ± 0.6 kcal/mol, barrier 88.5 ± 2.1 kcal/mol
* C=C=C(C)C(C)(F)CS, reaction energy +35.6 ± 0.6 kcal/mol, barrier 96.0 ± 0.6 kcal/mol
N=P.O=C1N=CCO1
* N=[P-].[OH+]=C1N=CCO1, reaction energy +37.4 ± 2.1 kcal/mol, barrier 38.7 ± 2.1 kcal/mol  (hydrogen transfer between molecules)
C=C(S)C(C)OON
* C=C(S)C(C)=O.NO, reaction energy -48.1 ± 0.6 kcal/mol, barrier 20.3 ± 2.1 kcal/mol
* C[C@@H]1O[C@]1(C)S.N=O, reaction energy -13.6 ± 2.1 kcal/mol, barrier 40.8 ± 0.8 kcal/mol